Isomers, calculated energies in kcal/mol (gas phase, no zero-point energy; best shapes found; ±0.6 kcal/mol)

| isomer | energy |
|---|---|
| CC(Br)/C(=C\N)CP | 0.0 |
| C[C@H](Br)[C@]1(CN)CP1 | 0.2 |
| C[C@H](Br)[C@H](C=N)CP | 2.5 |